Isomers by computed energy, kcal/mol (electronic energies, gas phase; best shapes found; from a machine-learned potential, ±0.6 kcal/mol)

| isomer | energy |
|---|---|
| CCC(C)CO[SiH2]CN | 0.0 |
| CC[C@@H](C)CO[C@@H](N)[SiH3] | 35.6 |
| CC[C@@H](C)CO[C@@H]([NH3+])[SiH2-] | 82.2 |